Calculated relative energies of isomers, eV (gas phase, no zero-point energy; best shapes found)

CC1C(=O)C1=C(F)F  0.00
CC(F)C(=O)C#CF  0.13 ± 0.02
C/C(F)=C(\O)C#CF  0.48 ± 0.02

CC1(C#N)ONC1=O  0.00
CC1(C#N)ON=C1O  0.33 ± 0.02
C/C(C#N)=C(\[O-])[NH+]=O  0.93 ± 0.09
C/C(C#N)=C(/[O-])[NH+]=O  0.99 ± 0.09
CC(=C=N)ON=C=O  1.25 ± 0.02

COC(=O)C1C=CC=C1  0.00
COC(=O)/C=C1\C=CC1  0.96 ± 0.02
COC(=O)[C@H]1[C@@H]2C=C[C@@H]21  1.89 ± 0.02
COC(=O)CC1=CC=C1  2.65 ± 0.02

NCC1(O)CC(=O)CB(O)O1  0.00
NCC(=O)/C=C(\O)CB(O)O  0.20 ± 0.03
NC/C(O)=C/C(=O)CB(O)O  0.25 ± 0.03

CC(=O)/C(=C\O)SNN  0.00
C/C(O)=C(\C=O)SNN  0.26 ± 0.03
C=C(O)/C(=C\O)SNN  0.80 ± 0.03
NNSC1=C(O)CC1O  1.28 ± 0.03

O=C(CO)CCl  0.00
O/C=C(\O)CCl  0.24 ± 0.02
OC/C(O)=C/Cl  0.35 ± 0.02
OC1(O)CC1Cl  0.71 ± 0.02
OC1(CCl)CO1  0.76 ± 0.02

C/C=N/C(CC(C)=O)OC  0.00
C/C=N/C(CCC=O)OC  0.29 ± 0.03
C/C=N/C(/C=C/CO)OC  0.92 ± 0.03
C/C=N/[C@@H](C[C@H]1CO1)OC  1.26 ± 0.03

N=C1CN=C(C#CBr)SC1  0.00
C=C1CSC(C#CBr)=NN1  0.70 ± 0.03
C=C1CN(C(=S)C#CBr)N1  1.87 ± 0.03
S=C(C#CBr)N1CC2CN21  2.37 ± 0.03
C=C1C=[N+](C([S-])=C=CBr)N1  2.74 ± 0.03
[S-]C1=C=C(Br)CC2=[NH+]N1C2  4.16 ± 0.09

C=C[C@@]1(C)OC[Si@H]1Br  0.00
C=C=C(C)O[SiH2]CBr  0.37 ± 0.02
C=C1[SiH2]COC1(C)Br  0.59 ± 0.03
C=C=C(C)OC[SiH2]Br  0.72 ± 0.02
C=C[C-](C)/[O+]=C/[SiH2]Br  1.49 ± 0.03

ClCC1CBC1  0.00
BCC(=C)CCl  0.01 ± 0.02
BCC1(Cl)CC1  0.49 ± 0.02
CC1(CCl)BC1  0.56 ± 0.02